Computed reactions and their energies (electronic energies, gas phase; relative to separate molecules; products apart, ions in contact; closed-shell steps only)

product, reaction energy (kcal/mol)

From [O-]/C(O)=N/Cc1ccco1
O.O=C=NCc1[c-]cco1	31.4 ± 0.7
O=C=NCC1(O)C=C[CH-]O1	35.5 ± 0.7
O=C=NCc1ccco1.[OH-]	34.4 ± 0.7

* * *

From C=C/N=N/C.C=CPC(=O)Cl
CN1N=CCCC1PC(=O)Cl	-40.3 ± 0.8
C=C/P(=C(/[O-])Cl)=[N+](C)\N=C/C	-23.0 ± 0.8

* * *

From O=C=NN1CC1.[C-]#[N+]C(=O)N=S
N#CCCN(N=C=O)C(=O)N=S	-74.0 ± 2.2

* * *

From CCC(C)(O)C(C)=C=C(C)F
C/C(O)=C(C)/C=C(\C)F.C=C	8.2 ± 0.8
C/C=C(/C)C(C)=C=C(C)F.O	13.8 ± 0.8
CC[C@@]1(C)OC([C@@H](C)F)=C1C	-4.7 ± 0.8
CC[C@@]1(C)O[C@@](C)(F)C=C1C	-37.3 ± 0.8
C.CCC(=O)C(C)=C=C(C)F	5.8 ± 0.8
CC.CC(=O)C(C)=C=C(C)F	8.2 ± 0.8

* * *

From B[SiH2]C(=C)C.CC#CC1CO1
B[SiH2]C(C)(C)C(=C=C)C1CO1	-22.1 ± 0.8
B[SiH2]C(C)(C)C(C)=C=C1CO1	-14.8 ± 0.8

* * *

From C/C=C(\S)[C@@H](C)[C@@H](C)N
CC=C=S.CCC(C)N	26.4 ± 0.6
C.C/C=C(\S)C(C)C=N	15.5 ± 0.6
C/C=C(\S)CC.CC=N	18.5 ± 0.6

* * *

From CC(N)(Cl)N=C=O
C/C(N)=N\C(=O)Cl	-3.5 ± 0.5
CC(=N)N=C=O.Cl	10.2 ± 0.5
CC(=N)Cl.N#CO	35.6 ± 0.5
CC(=N)Cl.N=C=O	10.9 ± 0.5
C/C(Cl)=N\C(N)=O	-3.1 ± 0.5
C=C(N)Cl.N#CO	45.1 ± 0.5

* * *

From CCCC(N)(CO)/N=C/O
CCCC(N)(CO)NC=O	-10.6 ± 0.7
CCC[C@@]1(N)CO[C@H](O)N1	-2.5 ± 0.7